Calculated start, saddle point and product (electronic energies, gas phase; from a machine-learned potential, ±0.7 kcal/mol)

C/C(CO)=C1/C(O)=CC1Cl → CC(=C=C(O)/C=C/Cl)CO (ring opening)

Reactant (Å):
C -1.445 0.584 -1.478
C -0.652 -0.191 -0.467
C -1.148 -1.587 -0.269
O -0.471 -2.255 0.792
C 0.399 0.348 0.157
C 1.428 0.022 1.159
O 1.642 -1.052 1.909
C 2.044 1.224 1.065
C 1.053 1.725 0.054
Cl 1.731 2.126 -1.569
H -1.429 0.086 -2.450
H -2.490 0.659 -1.169
H -1.050 1.587 -1.611
H -2.220 -1.550 -0.053
H -1.018 -2.144 -1.203
H -0.784 -3.160 0.834
H 0.955 -1.691 1.660
H 2.897 1.684 1.532
H 0.436 2.576 0.327

Transition state (Å), 41 kcal/mol above it:
C -1.863 0.492 -1.236
C -0.860 -0.232 -0.384
C -0.990 -1.731 -0.372
O -0.310 -2.268 0.759
C 0.101 0.378 0.287
C 1.168 0.233 1.165
O 1.182 -0.458 2.319
C 2.183 1.050 0.681
C 1.551 1.962 -0.174
Cl 2.357 2.519 -1.610
H -1.837 0.124 -2.264
H -2.876 0.338 -0.860
H -1.655 1.558 -1.253
H -2.052 -1.991 -0.332
H -0.575 -2.149 -1.295
H -0.237 -3.216 0.651
H 0.561 -1.190 2.190
H 3.250 0.931 0.802
H 0.780 2.641 0.143

Product (Å), at 18 kcal/mol:
C -2.239 0.385 -0.655
C -1.040 -0.406 -0.206
C -1.055 -1.858 -0.599
O 0.021 -2.539 0.008
C -0.044 0.115 0.468
C 1.008 0.534 1.135
O 1.117 0.472 2.507
C 2.199 1.129 0.527
C 2.171 1.764 -0.643
Cl 3.588 2.404 -1.382
H -2.358 0.313 -1.737
H -3.150 -0.007 -0.200
H -2.138 1.431 -0.384
H -2.019 -2.287 -0.299
H -0.998 -1.919 -1.693
H 0.044 -3.433 -0.338
H 0.382 -0.051 2.837
H 3.123 1.032 1.082
H 1.267 1.915 -1.214

Bond lengths, start to saddle to product (Å; atoms in order): C5-C9 1.53, 2.20, 2.98